[1,2] hydrogen shift, calculated (gas phase, no zero-point energy; closed-shell steps only; machine-learned potential, ±3 kJ/mol)

(reaction energy, barrier; kJ/mol)
O=C=C=NCF | [O-]C#C/[NH+]=C\F | 41 | 236
ON1CCN(S)C1(Cl)Cl | [O-][NH+]1CCN(S)C1(Cl)Cl | 100 | 216
O=C1SCC=C1F | [O-]C1=C(F)CC=[S+]1 | 200 | 241
Oc1c[nH]nc1C#CF | OC1=[C-][NH2+]N=C1C#CF | 278 | 368
N/N=C1/CN(O)CN1 | N/N=C1/C[NH+]([O-])CN1 | 82 | 204
C[C@@H](N)[C@@H](C)OCN(C)O | CC(N)C(C)OC[NH+](C)[O-] | 77 | 206